Isomers by computed energy, kcal/mol (gas phase, no zero-point energy; best shapes found; machine-learned potential, ±0.6 kcal/mol)

CC#CNC(=O)NC(N)=O  0
CC=C=NC(=O)NC(N)=O  3
CC#CNC(=O)/N=C(\N)O  8
CC#C/N=C(/O)NC(N)=O  15

C=C/C=C(\C#CCl)CO  0
OCC1=C=C(Cl)CC=C1  3
OCC1=CC(Cl)CC#C1  17
OCC1=CC2CC(Cl)=C12  28

CO[SiH](C)CCC(C)=N  0
CC[SiH](C)/C(C)=N\OC  56
CON[C@@]1(C)CC[Si@H]1C  73

CC(C)(C)NC(=O)NN  0
CC(C)(C)/N=C(/O)NN  20
CC(C)(C)[NH2+]/C([O-])=N/N  28
CC(C)(C)/N=C(\[O-])[NH2+]N  30
CC(C)(C)NC1(O)NN1  39
CC(C)(C)[NH2+]C1([O-])NN1  57

COC(=O)NC(=O)NC(=O)OC  0
COC(=O)/N=C(/O)NC(=O)OC  14
COC(=O)NC(=O)/N=C(/O)OC  24
COC(=N)OC(=O)NC(=O)OC  25

O=C1OC[C@H]2S[C@@H]12  0
O=C1S/C1=C\CO  35
O=C1S[C@@H]1[C@H]1CO1  42
O=CC(=S)C1CO1  43
O=C=C(S)C1CO1  44
O=C(C=S)C1CO1  44

C=C(CC/C=C/C)OC  0
C=CC(CC)C(=C)OC  2
C=C[C@@H]1CC[C@@]1(C)OC  7
C=CC(C)(/C=C\C)OC  8

N=C(O)/N=C/C=C\C=O  0
NC(=O)N=C=CC1CO1  19
N=C(O)N=C=CC1CO1  34
N=C(O)N=C=C=CCO  35

CC=C=NC(=O)NCF  0
CC#CNC(=O)NCF  4
CC#C/N=C(\[O-])[NH2+]CF  38

CC1=CC(=O)CO1  0
CC(=O)/C=C\C=O  13
CC1=C[C@@H]2O[C@@H]2O1  29